Isomers by computed energy, kcal/mol (gas phase, no zero-point energy; best shapes found)

| isomer | energy |
|---|---|
| CC(O)(C#N)/C=N/C=S | 0.0 |
| C/C(O)=C1\C=NC=[S+][N-]1 | 16.2 ± 2.1 |
| C[C@]1(O)C2=NSC=N[C@H]21 | 33.5 ± 0.6 |